Ring closure (ring of 4): 6 computed examples (gas phase, no zero-point energy; ±0.6 kcal/mol)

(barrier, reaction energy; kcal/mol)
- C#COC(=C)C=C → C#COC1=CCC1: 47, 10
- C=CC(C)=C=CN → CC1=CC/C1=C/N: 38, -5
- C=C/C=C(\C)NC(C)N → C[C@H](N)N[C@@]1(C)C=CC1: 43, 17
- C=C=C(SC)/C(O)=C/CN → C=C1C(SC)=C(O)C1CN: 36, -5
- C=C(CCl)/C(C)=N/CO → CC1=C(CCl)CN1CO: 47, 14
- C=NC=C=C=CC → CC=C=C1C=NC1: 32, -3